Computed barriers and reaction energies (gas phase, electronic energies; relative to separate molecules; products in contact; from a machine-learned potential, ±4 kJ/mol)

CO/N=C(/Br)[SH:2].O/C=C(/O)C=[NH:1]>>CO/N=C(/Br)[S-:2].O/C=C(/O)C=[NH2+:1]
broken S2–H3; formed N1–H3
activation energy 26 kJ/mol, energy change -16 kJ/mol

CO/[N:3]=C(/Br)[SH:4].N=C/[C:1](O)=[CH:2]\O>>CO[N:3](C(Br)=[S:4])[C@@H:2](O)[C@@H:1](O)C=N
broken S4–H5; formed C1–H5, C2–N3
activation energy 135 kJ/mol, energy change -63 kJ/mol